Loss of formaldehyde, calculated (electronic energies, gas phase; products apart; closed-shell steps only; from a machine-learned potential)

(reaction energy, barrier; kcal/mol)
CCN(CO)C(C)=S → C=O.CCNC(C)=S: +18.8 ± 0.6, 58.8 ± 0.6
C/N=C(/N)N(C)C=O → C=N/C(N)=N/C.C=O: +38.9 ± 0.6, 56.5 ± 0.6
CO/C(Br)=N\C#N → C=O.N#C/N=C\Br: +18.8 ± 0.5, 86.6 ± 2.1
CSCOCNS → C=O.CSCNS: +15.2 ± 0.5, 61.9 ± 0.5
CC1=C(CO)CCNS1 → C=O.CC1=CCCNS1: +19.4 ± 0.6, 74.5 ± 2.1
C=NP(C)CO → C=NPC.C=O: +24.2 ± 0.4, 48.9 ± 0.5